Isomers by computed energy, kJ/mol (electronic energies, gas phase; best shapes found; machine-learned potential, ±2 kJ/mol)

isomer,energy
COC1CCN=CS1,0
CS/C=N\CCC=O,11
C=NCCC(=S)OC,34
CO/C=C\CNC=S,42
CO/C=N\CCC=S,67
[C-]#[N+]CCC(S)OC,82
CO/C=C/C/N=C\S,90

---

isomer,energy
CC1SNN=C1F,0
C/C(S)=C(\F)N=N,42
CC(=S)C(F)N=N,47
CC(F)(C=S)N=N,50
C/C=C(F)/N=[NH+]/[S-],70
C/C=C(F)\N=[NH+]/[S-],89